Calculated barriers (electronic energies, gas phase; relative to separate molecules; closed-shell steps only)

Reactions of C=C([C@@H](C)F)[C@H](C)O

| product | barrier (kcal/mol) | kind |
|---|---|---|
| C=CC(=C)C(C)O.F | 61.9 ± 0.6 | loss of hydrogen fluoride |
| C=CC(=C)C(C)F.O | 70.3 ± 0.6 | loss of water |
| C=CC(C)F.CC=O | 87.8 ± 0.6 | loss of acetaldehyde |
| C.C=C(C=O)C(C)F | 89.0 ± 0.6 | loss of methane |

---

Reactions of ClC1(Br)C=CCC1

| product | barrier (kcal/mol) | kind |
|---|---|---|
| Br.ClC1=CC=CC1 | 32.0 ± 0.5 | loss of hydrogen bromide |
| ClC1=CC(Br)CC1 | 36.9 ± 2.1 | [1,3] shift of a group |
| BrC1=CC=CC1.Cl | 38.5 ± 0.5 | loss of hydrogen chloride |
| ClC1C=C(Br)CC1 | 43.8 ± 0.5 | [1,3] shift of a group |
| BrC1=CCC=C1.Cl | 45.2 ± 0.5 | loss of hydrogen chloride |
| Cl[C@H]1[C@H]2CC[C@@]12Br | 50.9 ± 2.1 |  |

---

Reactions of CC1=C(C)SC(OP)C1

| product | barrier (kcal/mol) | kind |
|---|---|---|
| CC(=S)C(C)(P)CC=O | 43.8 ± 0.7 |  |
| C[C@H]1S[C@H]2C[C@]1(C)PO2 | 52.3 ± 0.6 |  |
| CC1=C(C)[SH+]C(OP)[CH-]1 | 66.8 ± 0.6 | hydrogen shift |
| CC(=S)C(C)/C=C/OP | 77.3 ± 0.6 |  |
| CC(=S)C(C)/C=C\OP | 83.3 ± 0.7 |  |
| C=C=C(C)CC(S)OP | 90.2 ± 0.7 |  |

---

Reactions of C=CC=C.N#CCS

| product | barrier (kcal/mol) | kind |
|---|---|---|
| SCC1=NCC=CC1 | 27.7 ± 0.6 | [4+2] cycloaddition |
| C=CC(C)N=C=CS | 40.7 ± 0.6 | addition |
| C/C=C/CSCC#N | 43.0 ± 0.6 | addition |
| C/C=C\CC(S)C#N | 45.4 ± 2.1 | addition |
| C=CCCN=C=CS | 46.2 ± 0.6 | addition |
| C=CCCSCC#N | 51.9 ± 0.6 | addition |

---

Reactions of CC(=C=O)N=O.N/N=C1\C2=CC21

| product | barrier (kcal/mol) | kind |
|---|---|---|
| CC(=C=O)N1OC12C=C/C2=N/N | 5.5 ± 0.9 |  |

---

Reactions of Br.N#CCCCl

| product | barrier (kcal/mol) | kind |
|---|---|---|
| N=C(Br)CCCl | 30.6 ± 0.4 | addition |